Lowest calculated barriers found (gas phase, electronic energies; products apart, ions in contact; closed-shell steps only; from a machine-learned potential)

Reactions of C=CC(=C)C(C)B(C)N

| product | barrier (kcal/mol) | reaction energy (kcal/mol) |
|---|---|---|
| CB(N)C(C)C1=CCC1 | 46 ± 1 | 10 ± 1 |
| C=C1[C@H](C)NB(C)[C@H]1C | 80 ± 1 | -9 ± 1 |
| C=C1CCCB(N)C1C | 81 ± 2 | -15 ± 1 |
| C=C[C@H]1CCB(N)[C@H]1C | 83 ± 2 | -7 ± 1 |

Reactions of CN(Br)/C(S)=C/N

| product | barrier (kcal/mol) | reaction energy (kcal/mol) |
|---|---|---|
| Br.C/N=C(\[S-])C=[NH2+] | 9 ± 1 | 2 ± 1 |
| C/N=C(/S)C(N)Br | 15 ± 1 | -21 ± 1 |
| CNC(=S)C=[NH2+].[Br-] | 32 ± 1 | 1 ± 2 |

Reactions of C=C=C(C=C(C)C)CS

| product | barrier (kcal/mol) | reaction energy (kcal/mol) |
|---|---|---|
| C=C/C(=C\C(=C)C)CS | 29 ± 1 | -12 ± 1 |
| C=S.CC#CC=C(C)C | 38 ± 1 | 22 ± 1 |
| C=C1C(CS)=CC1(C)C | 38 ± 1 | -5 ± 1 |
| C=C=C=CC(C)C.C=S | 54 ± 1 | 38 ± 1 |
| CC(C)=CC1=C(C)SC1 | 56 ± 2 | -20 ± 1 |
| C#CC(=C)C=C(C)C.S | 58 ± 1 | 21 ± 1 |
| C=C=C1CSC1C(C)C | 63 ± 1 | 0 ± 1 |

Reactions of CC(=O)Nc1ccc(CC#N)s1

| product | barrier (kcal/mol) | reaction energy (kcal/mol) |
|---|---|---|
| C/C(O)=N\c1ccc(CC#N)s1 | 44 ± 1 | 9 ± 1 |
| CC(=O)/N=C1/CC=C(CC#N)S1 | 76 ± 1 | 12 ± 1 |
| C.N#CCc1ccc(N=C=O)s1 | 85 ± 1 | 17 ± 1 |

Reactions of C=CCOC(C)([SiH3])Br

| product | barrier (kcal/mol) | reaction energy (kcal/mol) |
|---|---|---|
| C=CCOC(C)[SiH2]Br | 30 ± 1 | -29 ± 1 |
| Br.C=CCOC(=C)[SiH3] | 33 ± 1 | 19 ± 1 |
| C=CCBr.CC(=O)[SiH3] | 35 ± 1 | 8 ± 1 |
| Br.C=CCOC(C)=[SiH2] | 44 ± 1 | 43 ± 1 |
| C=CC.CC(=O)[SiH2]Br | 46 ± 1 | -28 ± 1 |
| C=CCOC([SiH3])CBr | 63 ± 1 | 7 ± 1 |
| C=C([SiH3])Br.C=CCO | 70 ± 1 | 18 ± 1 |

Reactions of CO[C@]1([C@@H](C)F)CO1

| product | barrier (kcal/mol) | reaction energy (kcal/mol) |
|---|---|---|
| C=CC1(OC)CO1.F | 63 ± 1 | 14 ± 1 |
| COCC(=O)C(C)F | 72 ± 1 | -17 ± 1 |
| C/C(F)=C1/CO1.CO | 87 ± 1 | 34 ± 1 |